Substituent effects on [R]CCOC(C)=O (loss of carbon monoxide), calculated (electronic energies, gas phase; products apart; closed-shell steps only; lowest routes found; ±0.5 kcal/mol)

R = tert-butyl: CC(=O)OCCC(C)(C)C → COCCC(C)(C)C.[C-]#[O+]

| R | barrier (kcal/mol) | reaction energy (kcal/mol) |
|---|---|---|
| phenyl | 111 | +30 |
| tert-butyl | 110 | +30 |
| 2-thienyl | 110 | +29 |
| allyl | 110 | +29 |
| 2-furyl | 110 | +31 |
| dimethylphosphino | 110 | +29 |